Retro-[2+2] cycloaddition, calculated (gas phase, electronic energies; products apart; closed-shell steps only)

barrier, reaction energy in kJ/mol
CC#C[C@@]1(CCC)C[C@@H](C)O1 | C=C(C#CC)CCC.CC=O | 231 ± 9 | 26 ± 2
CO[C@@]1(C)C[C@@H](N)[C@@H]1O | C=C(C)OC.N/C=C\O | 260 ± 9 | 60 ± 3
C=C1C(=O)[C@@H](C)[C@@H]1C | C/C=C/C.C=C=C=O | 260 ± 1 | 182 ± 2
O=C1OC2=C1NCC2=S | O=C=O.S=C1C#CNC1 | 172 ± 3 | 135 ± 3
C=NCC1(CC)OCN1NC | C=NCC(=O)CC.C=NNC | 179 ± 3 | -31 ± 3
C=CCC1CSC1(N)N | C=CCC=C.NC(N)=S | 242 ± 3 | 15 ± 3